Calculated relative energies of isomers, kJ/mol (gas phase, electronic energies; best shapes found; machine-learned potential, ±1.8 kJ/mol)

CC/C=C(/C(C)=N/C)C(C)Cl  0
C/C=C/C(=C(/C)NC)C(C)Cl  12
CN/C(C)=C(/C(C)Cl)C1CC1  46

---

CC(N)CO[SiH3]  0
NC(O)CC[SiH3]  72
NC(CO)C[SiH3]  92
C[SiH2][NH2+][CH-]CO  272

---

CP/N=C/C(C)Cl  0
CPNC/C=C/Cl  34
CPN[C@@H]1C[C@H]1Cl  56

---

CCC(O)SC  0
CSC(C)CO  7
CSCCCO  18